Addition: 10 computed examples (gas phase, no zero-point energy; relative to separate molecules; closed-shell steps only; from a machine-learned potential)

barrier in kJ/mol
- C#CSCC.CSNSC → C=C(CSNSC)SCC: 310 ± 9
- CC(C)NC=S.C[C@@H]1O[C@H](O)O1 → CC(C)[NH2+][C@H]([S-])O[C@@H]1O[C@H](C)O1: 152 ± 4
- C=CC(C)SN.C=NC(C)(O)S → C=N[C@](C)(S)O[C@H](C)[C@H](C)SN: 196 ± 4
- C=C(Br)C(O)F.CS[Si](C)(O)P → CS[Si@](C)(P)OC[C@@H](Br)[C@@H](O)F: 244 ± 4
- N/C=C(\F)S.S[C@]12C=C[C@H]1C2 → N[C@H](C(F)=S)[C@@H]1C[C@]2(S)C[C@H]12: 79 ± 3
- C=CC12C=C1N2.CNN=C=C=S → C=C[C@]12[NH2+][C-]1[C@H]2C(=C=S)/N=N/C: 7 ± 4
- CC(=O)CBr.CNC(=O)CO → CNC(=O)COC(C)(O)CBr: 155 ± 3
- C=C1BC(C)C1.N=CC=C=CO → CC1[BH-]=C(C/C(C=[OH+])=C\C=N)C1: 67 ± 4
- C=NSN(C)C.NN=C1CNC1 → CN(C)SNCNN=C1CNC1: 223 ± 4
- C=C1[CH-][N+]#CC1.OC1N=COO1 → C=C1C=N[C@H](O[C@H]2N=COO2)C1: -10 ± 9